Isomers by computed energy, kcal/mol (gas phase, no zero-point energy; best shapes found; ±0.7 kcal/mol)

CCC1(O)OCCNC1=O  0.0
CCOC1NCCOC1=O  21.1
O[C@]12CCO[C@@H]1NCCO2  23.0
O=C1CCOC1NCCO  27.7
C=C[C@]1(O)OCCN[C@H]1O  27.7
OCCNC1=C(O)CCO1  35.1